Isomers by computed energy, kcal/mol (gas phase, electronic energies; best shapes found; from a machine-learned potential, ±0.6 kcal/mol)

isomer,energy
CC(C)=C/C=C/C(C)[SiH3],0.0
C=CC([SiH3])/C=C\C(C)C,7.5
CC(C)/C=C\[C@H]1C[C@H]1[SiH3],11.8
CC(C)C/C=C/CC=[SiH2],25.8
CC(C)C/C=C\CC=[SiH2],27.0

---

isomer,energy
C[C@H]1C=NO[C@@H](N)C1,0.0
C[C@@H]1C[C@@H]2N[C@H]1NO2,5.5
CC(/C=N\O)CC=N,11.3
CC(/C=N\O)/C=C/N,13.7
CC(CC=N)CN=O,27.6

---

isomer,energy
C/C=C/[n+]1nocc1[O-],0.0
C/C=[C-]/[N+](=N)C(=O)C=O,29.4
CC=C=NNOC=C=O,49.0
CC#CN1NOC=C1O,52.3

---

isomer,energy
CC/C=C/C=C(/C)CC,0.0
CC/C=C/C=C\CCC,2.7
CC/C=C/[C@H]1C[C@@H]1CC,10.9
CCC=C=CC(C)CC,16.6